Loss of ammonia: 15 computed examples (gas phase, no zero-point energy; products apart; closed-shell steps only; ±0.6 kcal/mol)

(reaction energy; kcal/mol)
C=C1CCC(N)(O)N1O → C=C1CCC(=O)N1O.N: -2
NCN[C@](N)(O)[C@H](O)PO → N.NCNC(=O)C(O)PO: -7
C[SiH2]C(F)C(N)N → C[SiH2]C(F)C=N.N: +15
CC(C)(N)/C=C(/N)CCN → CC(C)=C/C(N)=C/CN.N: +11
C[C@H](N)N[C@@H](CN)CO → C/C=N\C(CN)CO.N: +13
NCN[C@](N)(O)[C@H](O)PO → C=N[C@](N)(O)[C@H](O)PO.N: +16
NCCSSCOc1ccccc1 → C=CSSCOc1ccccc1.N: +16
C[SiH2]C(F)C(N)N → C[SiH2]/C(F)=C\N.N: +14
CC1(ON)CCCC1 → CC(=O)C1CCC1.N: -15
CC[C@H](ON)[C@@H](C)CCl → C[C@@H](C=O)[C@@H](C)CCl.N: -32
CCNC(CN)CO → C=C(CO)NCC.N: +8
CC(C(F)=S)N(C)N → C=NC(C)C(F)=S.N: -8
NC(=O)CSSCC(N)=O → N.NC(=O)CSSC=C=O: +38
C[C@H](N)C[C@@H](Cl)CBr → C=CCC(Cl)CBr.N: +18
CN(N)[SiH2]C(O)C(N)=C=C=S → C=N[SiH2]C(O)C(N)=C=C=S.N: -4